Loss of formic acid, calculated (electronic energies, gas phase; products apart; closed-shell steps only; ±2 kJ/mol)

reaction energy, barrier in kJ/mol
- CN(/N=C/Cl)OCO → C/N=N/CCl.O=CO: -147, 124
- C[C@@H]1[C@H]2C[C@@H]2CO[C@@H]1O → C=CC/C=C/C.O=CO: -100, 192
- C#CC(Br)/C(=C/Cl)C(O)O → C#CC(Br)/C=C/Cl.O=CO: 9, 316
- CPCC(C)C(O)O → CCCPC.O=CO: 12, 348